Calculated start, saddle point and product (gas phase, no zero-point energy; ±0.7 kcal/mol)

CCC(C)(CNC)OC=S → CC/C(C)=C/NC.O=CS

Reactant (Å):
C 0.0 -1.6 2.5
C -0.5 -0.4 1.7
C -0.1 -0.4 0.2
C -0.7 -1.6 -0.6
C -0.5 0.9 -0.5
N -0.0 1.0 -1.9
C -0.4 2.2 -2.5
O 1.3 -0.7 0.0
C 2.3 0.1 0.5
S 2.2 1.5 1.3
H -0.3 -1.5 3.5
H 1.1 -1.5 2.5
H -0.2 -2.5 2.1
H -0.2 0.5 2.1
H -1.6 -0.5 1.7
H -1.8 -1.6 -0.5
H -0.4 -2.6 -0.1
H -0.5 -1.6 -1.6
H -1.6 0.9 -0.5
H -0.2 1.7 0.1
H 1.0 0.9 -1.8
H -1.5 2.2 -2.6
H 0.0 2.3 -3.5
H -0.2 3.1 -1.9
H 3.2 -0.4 0.2

Transition state (Å), 38.1 kcal/mol above it:
C -0.5 -1.9 2.3
C -0.9 -0.7 1.6
C -0.4 -0.5 0.2
C -0.1 -1.7 -0.7
C -0.5 0.8 -0.4
N -0.4 1.0 -1.8
C -0.5 2.4 -2.2
O 1.8 -0.5 0.8
C 2.4 0.5 0.5
S 2.0 2.1 0.8
H -0.9 -1.9 3.3
H 0.6 -2.0 2.4
H -0.8 -2.8 1.8
H -0.7 0.2 2.1
H -2.0 -0.7 1.5
H -1.0 -1.9 -1.2
H 0.3 -2.5 -0.1
H 0.7 -1.4 -1.4
H -1.4 1.4 0.0
H 0.4 1.4 0.2
H 0.4 0.6 -2.2
H -1.5 2.8 -1.9
H -0.4 2.4 -3.3
H 0.3 3.0 -1.7
H 3.4 0.3 -0.0

Product (Å), at +5.1 kcal/mol:
C -0.5 -1.0 2.4
C -1.6 -0.6 1.4
C -1.0 -0.3 0.0
C -0.5 -1.5 -0.8
C -1.1 0.9 -0.5
N -0.7 1.3 -1.8
C -0.2 2.7 -1.9
O 2.6 -1.9 0.7
C 3.2 -0.9 0.4
S 2.6 0.7 0.0
H -0.9 -1.2 3.4
H 0.2 -0.1 2.6
H 0.2 -1.8 2.1
H -2.1 0.2 1.7
H -2.3 -1.5 1.3
H -1.3 -2.1 -1.2
H 0.1 -2.2 -0.1
H 0.2 -1.2 -1.6
H -1.5 1.7 0.1
H 1.3 0.4 0.2
H -0.2 0.6 -2.3
H -0.9 3.4 -1.5
H -0.1 2.9 -3.0
H 0.7 2.8 -1.4
H 4.3 -0.9 0.3

Bond lengths, start to saddle to product (Å; atoms in order): C3-O8 1.47, 2.25, 3.95; C5-H20 1.09, 1.21, 2.49; S10-H20 2.73, 1.88, 1.35


CC(CCl)/C(O)=C\NCS → CC(CCl)/C(O)=C\[NH2+]C[S-] ([1,3] hydrogen shift)

Reactant (Å):
C -0.3 -1.1 2.2
C 0.6 -1.1 1.0
C 1.6 0.1 1.2
Cl 2.9 0.0 0.0
C -0.2 -1.2 -0.3
O -0.8 -2.4 -0.3
C -0.4 -0.3 -1.3
N 0.2 0.9 -1.5
C -0.6 2.1 -1.4
S -1.9 2.2 -2.6
H -1.0 -1.9 2.1
H -0.9 -0.2 2.2
H 0.2 -1.2 3.1
H 1.2 -2.0 1.0
H 1.0 1.0 1.0
H 2.0 0.1 2.2
H -1.3 -2.5 -1.1
H -1.1 -0.6 -2.0
H 1.1 1.0 -1.1
H -1.2 2.1 -0.4
H 0.0 3.0 -1.4
H -1.1 2.2 -3.7

Transition state (Å), 30.8 kcal/mol above it:
C -0.3 -0.9 2.1
C 0.7 -1.0 0.9
C 1.6 0.2 0.9
Cl 2.9 0.1 -0.4
C -0.1 -1.2 -0.4
O -0.6 -2.5 -0.3
C -0.5 -0.4 -1.4
N -0.1 0.9 -1.6
C -0.9 2.0 -1.0
S -1.8 2.6 -2.4
H -0.9 -1.7 2.1
H -0.9 0.0 2.0
H 0.3 -0.9 3.0
H 1.3 -1.9 1.0
H 1.1 1.1 0.7
H 2.1 0.2 1.8
H -1.2 -2.7 -1.1
H -1.2 -0.8 -2.1
H 0.9 1.0 -1.5
H -1.5 1.6 -0.2
H -0.2 2.8 -0.5
H -0.6 1.4 -2.7

Product (Å), at +21.8 kcal/mol:
C -0.4 -0.9 2.0
C 0.6 -1.0 0.9
C 1.5 0.1 1.0
Cl 2.9 0.0 -0.2
C -0.2 -1.2 -0.4
O -0.8 -2.4 -0.4
C -0.4 -0.4 -1.5
N 0.2 1.0 -1.6
C -0.7 2.1 -1.0
S -2.1 2.3 -2.1
H -1.1 -1.7 2.0
H -1.0 0.0 1.9
H 0.1 -0.9 3.0
H 1.1 -2.0 1.0
H 1.1 1.1 0.8
H 2.0 0.1 1.9
H -1.4 -2.5 -1.2
H -1.1 -0.6 -2.3
H 1.1 1.0 -1.3
H -1.0 1.7 -0.0
H -0.1 3.0 -0.9
H 0.1 1.2 -2.6

Changing bonds at start, saddle and product (Å; atoms numbered as listed): S10-H22 1.34, 1.68, 2.53; N8-H22 2.85, 1.28, 1.02


C=CC(C)C(C)(C)C=O → C/C=C/COC=C(C)C ([3,3] sigmatropic shift)

Reactant (Å):
C 2.3 -1.6 -0.5
C 1.6 -0.5 -0.7
C 0.1 -0.5 -0.6
C -0.5 0.1 -1.9
C -0.4 0.3 0.7
C 0.0 1.7 0.8
C -2.0 0.2 0.7
C 0.1 -0.5 1.9
O 0.6 -0.0 2.8
H 3.4 -1.5 -0.5
H 1.9 -2.5 -0.3
H 2.1 0.5 -0.9
H -0.3 -1.5 -0.5
H -1.6 0.0 -1.9
H -0.2 1.1 -2.0
H -0.1 -0.5 -2.8
H 1.1 1.8 0.8
H -0.3 2.3 -0.1
H -0.4 2.2 1.7
H -2.3 -0.8 0.6
H -2.3 0.6 1.7
H -2.4 0.8 -0.1
H -0.1 -1.6 1.8

Transition state (Å), 43.3 kcal/mol above it:
C 2.3 -1.2 0.2
C 1.7 -0.4 -0.7
C 0.3 -0.6 -1.1
C -0.4 0.2 -2.1
C -0.6 0.3 0.9
C -0.1 1.7 0.8
C -2.1 0.0 0.8
C 0.1 -0.7 1.6
O 1.4 -0.6 1.9
H 3.3 -1.0 0.5
H 1.9 -2.2 0.3
H 2.1 0.5 -1.0
H -0.1 -1.6 -0.9
H -1.4 0.3 -1.9
H 0.1 1.2 -2.2
H -0.3 -0.3 -3.1
H 1.0 1.7 0.9
H -0.4 2.1 -0.1
H -0.6 2.3 1.7
H -2.4 -1.0 0.9
H -2.6 0.6 1.6
H -2.5 0.4 -0.1
H -0.4 -1.7 1.7

Product (Å), at +14.6 kcal/mol:
C 1.8 -1.0 0.2
C 1.5 -0.6 -1.2
C 0.9 -1.4 -2.0
C 0.6 -1.1 -3.5
C -0.9 0.9 1.7
C -0.4 2.2 2.1
C -2.4 0.7 1.8
C -0.2 -0.1 1.2
O 1.2 -0.0 1.1
H 2.8 -0.9 0.5
H 1.4 -2.0 0.5
H 1.8 0.4 -1.5
H 0.6 -2.4 -1.7
H -0.5 -1.2 -3.7
H 0.9 -0.1 -3.7
H 1.1 -1.8 -4.1
H 0.7 2.3 1.8
H -0.9 3.0 1.6
H -0.5 2.3 3.2
H -2.7 -0.3 1.5
H -2.7 0.8 2.8
H -3.0 1.4 1.2
H -0.6 -1.1 0.9

Bond lengths, start to saddle to product (Å; atoms in order): C3-C5 1.55, 2.41, 4.72; C1-O9 4.01, 2.00, 1.43